Loss of methanol: 6 computed examples (electronic energies, gas phase; products apart; closed-shell steps only; ±3 kJ/mol)

barrier, reaction energy in kJ/mol
CO[C@H](O)CC[C@H](C)N>>CC(N)CCC=O.CO  193  59
C#CO[C@](O)(OC)[C@@H](C)N>>C#COC(=O)C(C)N.CO  196  46
C#C[C@](C)(N[C@H](C)N)OC>>C#C/C(C)=N/C(C)N.CO  251  50
CC[C@H]1N[C@@H]1OC>>CCC1C=N1.CO  271  113
COCCC1CN1>>C=CC1CN1.CO  298  66
CC[C@H]1C[C@@H](OC)[C@@H]1F>>CCC1CC=C1F.CO  345  97